[1,5] shift of a group, calculated barrier (gas phase, no zero-point energy; closed-shell steps only)

barrier in kcal/mol
CPC1N=CC(CF)=N1 | CPn1cncc1CF | 22.3 ± 0.6
CPC1N=CC(CF)=N1 | CPn1cnc(CF)c1 | 23.4 ± 0.6
CC(=O)C1=CSC1 | CC1=C(C=S)CO1 | 39.2 ± 0.5
C#C/C=C\OCC=C | C=CCC=C=CC=O | 49.8 ± 2.0
FC1C=CC=C1Br | FC1(Br)C=CC=C1 | 51.3 ± 0.5
C=C(CF)CO/C=C\[N+](=O)[O-] | C=C(CF)CO/[N+]([O-])=C\C=O | 53.0 ± 0.8
C=N/C(N)=C\OC(=O)CC | CCC(=O)C/N=C(/N)C=O | 54.3 ± 0.7
C=C1C=CSCSN1[SiH3] | [SiH3]N1SCC/C1=C\C=S | 59.2 ± 2.1
N=C(Cl)/C=N\OCP | O=N/C=C(/Cl)NCP | 60.4 ± 0.6
CC1=NC(C)(C)N(O)C=N1 | CC1=NC(C)N(O)C(C)=N1 | 62.0 ± 0.7
C/C=c1\occ\c1=C/Br | C/C=C1\C(=C/C=O)C1Br | 64.8 ± 0.6
C=C(C)C1=C[C@@]2(N)O[C@H]2S1 | CC1=C2C=C(N)OC(C1)S2 | 66.9 ± 2.1